[R]C=CC with hydrogen chloride (addition): calculated barriers against R (electronic energies, gas phase; relative to separate molecules; lowest routes found; from a machine-learned potential, ±0.5 kcal/mol)

R = benzyl: C/C=C\Cc1ccccc1.Cl → CC(Cl)CCc1ccccc1

| R | barrier relative to R = H (kcal/mol) | reaction energy (kcal/mol) |
|---|---|---|
| H | 0.0 | -21.6 |
| methyl | +0.4 | -20.7 |
| benzyl | +1.4 | -21.1 |
| 2-hydroxyethyl | +1.8 | -19.7 |
| difluoromethyl | +2.7 | -22.6 |
| trifluoromethyl | +4.0 | -21.8 |
| carboxy | +4.5 | -19.0 |
| bromo | +5.3 | -20.6 |
| chloro | +6.3 | -19.6 |
| acetamido | +6.9 | -18.7 |
| fluoro | +8.7 | -18.9 |
(R = H: 35.2 kcal/mol)